Computed activation energies (gas phase, no zero-point energy; relative to separate molecules)

CNN1CC=N1.N=CC(=S)Cl
  CNN1CC2NC=C(Cl)SN21   activation energy 0.99 ± 0.03 eV
  S/C(Cl)=C\NCNN1CC=N1   activation energy 1.73 ± 0.03 eV
  CNN1CCN1SC(Cl)=C=N   activation energy 1.80 ± 0.03 eV
  CNN1C=CN1SC(Cl)C=N   activation energy 1.86 ± 0.03 eV

---

CSCC(=S)NS
  CSC/C(S)=N\S   activation energy 1.55 ± 0.02 eV
  C=C(S)NS.C=S   activation energy 2.04 ± 0.02 eV
  CSCC1(S)NS1   activation energy 2.19 ± 0.02 eV
  CS/C=C(/S)NS   activation energy 2.50 ± 0.02 eV
  CSCC([S-])[NH+]=S   activation energy 2.95 ± 0.09 eV

---

S=C1CN=CNO1
  C=NC=N.O=C=S   activation energy 1.07 ± 0.02 eV
  SC12CN=CN1O2   activation energy 2.49 ± 0.02 eV
  SC1=CN=CNO1   activation energy 2.54 ± 0.02 eV
  SC12CN1C=NO2   activation energy 2.55 ± 0.02 eV

---

O=C(S)C1CNC1
  OC(=S)C1CNC1   activation energy 1.40 ± 0.02 eV
  C=NC/C=C(\O)S   activation energy 1.75 ± 0.02 eV
  SC1=CCNCO1   activation energy 1.86 ± 0.02 eV
  O=C=C1CNC1.S   activation energy 2.92 ± 0.02 eV
  C1CNC1.O=C=S   activation energy 3.12 ± 0.02 eV
  OC(S)=C1CNC1   activation energy 3.17 ± 0.02 eV
  O=C1C2CN1C2.S   activation energy 3.81 ± 0.02 eV